Calculated barriers for different R in [R]CC(=O)F with acetate (loss of fluoride) (gas phase, no zero-point energy; relative to the pair in contact; products in contact; closed-shell steps only; lowest routes found; ±3 kJ/mol)

R = methoxymethyl: CC(=O)[O-].COCCC(=O)F → COCCOC(C)=O.[C-]#[O+].[F-]

| R | barrier relative to R = H (kJ/mol) | reaction energy (kJ/mol) |
|---|---|---|
| H | 0 | 144 |
| 2-furyl | 6 | 109 |
| cyanomethyl | 17 | 131 |
| methoxymethyl | 18 | 136 |
| fluoromethyl | 32 | 137 |
(R = H: 239 kJ/mol)